Calculated reaction path (gas phase, electronic energies; machine-learned potential, ±2 kJ/mol)

C=C(C#CF)OC → C=C=C=CF.C=O (loss of formaldehyde)

12
reactant, positions in Å
C 0.9 -1.7 0.9
C 0.2 -0.6 0.4
C -0.2 -0.6 -1.0
C -0.5 -0.5 -2.2
F -0.8 -0.4 -3.4
O -0.2 0.4 1.2
C -0.3 1.7 0.6
H 1.2 -2.5 0.2
H 1.2 -1.7 1.9
H 0.6 2.0 0.2
H -0.6 2.3 1.4
H -1.1 1.7 -0.1

12
transition state, 189 kJ/mol above the reactant
C 1.1 -1.6 1.0
C 0.3 -0.8 0.3
C -0.1 -0.9 -1.0
C -0.7 0.1 -1.6
F -1.1 0.3 -2.9
O -0.3 0.3 1.1
C -0.3 1.5 0.6
H 1.5 -2.5 0.6
H 1.3 -1.4 2.1
H 0.6 1.9 0.2
H -1.1 2.1 0.9
H -1.0 1.0 -1.0

12
product, 12 kJ/mol relative to the reactant
C 1.1 -1.5 0.7
C 0.4 -1.1 -0.3
C -0.3 -0.6 -1.3
C -1.1 -0.0 -2.2
F -0.9 -0.3 -3.5
O -0.1 0.9 2.6
C 0.0 1.6 1.7
H 1.9 -2.2 0.4
H 0.9 -1.2 1.7
H 0.9 1.5 1.0
H -0.6 2.5 1.6
H -1.9 0.7 -2.0

Bond lengths, start to saddle to product (Å; atoms in order): C2–O6 1.36, 1.52, 3.52; C7–H12 1.09, 1.85, 4.31; C4–H12 2.99, 1.13, 1.08